Easiest reactions found, calculated (gas phase, electronic energies; reactants and products apart; closed-shell steps only; from a machine-learned potential)

reaction, reaction energy, barrier (kcal/mol)
C/N=C(CCl)/N=C\CO -> CNC1(CCl)N=CCO1 | -12 ± 1 | 33 ± 1
C/N=C(CCl)/N=C\CO -> C/N=C1/N=CCO1.CCl | 1 ± 1 | 77 ± 1
C[C@](N)(CO)[Si@@H](O)/C=C\[SiH2]N -> C[C@](N)(CO)[Si@@H]1C=C[Si@@H](N)O1.[H][H] | -21 ± 1 | 35 ± 1
C[C@](N)(CO)[Si@@H](O)/C=C\[SiH2]N -> C=C[Si@H](O)[C@@](C)(N)CO.N=[SiH2] | 51 ± 1 | 74 ± 1
C[C@](N)(CO)[Si@@H](O)/C=C\[SiH2]N -> C=C(CO)[SiH](O)/C=C\[SiH2]N.N | 17 ± 1 | 79 ± 1
C[C@](N)(CO)[Si@@H](O)/C=C\[SiH2]N -> C.N=C(CO)[SiH](O)/C=C\[SiH2]N | 13 ± 1 | 83 ± 2
O=NP1C=C1.S=NC1C=C1S -> O=NP1C[C@H]1[C@@H]1C(=S)[C@H]1N=S | -51 ± 2 | 21 ± 2
CSS/C(=C(/C)O)C(C)(C)C -> CC(=O)C(=S)C(C)(C)C.CS | 17 ± 1 | 34 ± 1
CSS/C(=C(/C)O)C(C)(C)C -> C=S.CC(O)C(=S)C(C)(C)C | 33 ± 1 | 44 ± 1
CSS/C(=C(/C)O)C(C)(C)C -> C=C(O)C(=S)C(C)(C)C.CS | 30 ± 1 | 55 ± 1
CSS/C(=C(/C)O)C(C)(C)C -> CSSC(C(C)=O)C(C)(C)C | -9 ± 1 | 65 ± 1
CSS/C(=C(/C)O)C(C)(C)C -> C.C=C(O)C(SSC)=C(C)C | 20 ± 1 | 80 ± 1
CSS/C(=C(/C)O)C(C)(C)C -> C=C=C(SSC)C(C)(C)C.O | 28 ± 1 | 83 ± 1
[BH3-]/[NH+]=C/CC=C -> BNCCC=C | -29 ± 1 | 27 ± 1
[BH3-]/[NH+]=C/CC=C -> C=CC.[BH3-][N+]#C | 25 ± 1 | 54 ± 1
[BH3-]/[NH+]=C/CC=C -> C#C.[BH3-][NH2+]C=C | 47 ± 1 | 76 ± 1
[BH3-]/[NH+]=C/CC=C -> [BH3-][N+]1=CCCC1 | -18 ± 1 | 85 ± 1
C/C=C(/CO)C(C)ON -> C/C=C(\CC)CO.N=O | 26 ± 2 | 53 ± 1
C/C=C(/CO)C(C)ON -> C=CC(=C)C(C)ON.O | 9 ± 1 | 86 ± 1
CCNC1(C)N=C1C -> CC/N=C(\C)C(C)=N | -26 ± 1 | 24 ± 2
CCNC1(C)N=C1C -> C=C(NCC)C(C)=N | -22 ± 1 | 39 ± 2
CCNC1(C)N=C1C -> CC1=NC1C.CC=N | 17 ± 1 | 44 ± 1
CCNC1(C)N=C1C -> CC1=C(C)N1.CC=N | 47 ± 1 | 68 ± 1
CCNC1(C)N=C1C -> CCNC1(C)CC1=N | 7 ± 1 | 69 ± 1
C=C(C)ON=C=N -> CC(=O)CNC#N | -60 ± 1 | 15 ± 1
C=C(C)ON=C=N -> C=C(C)ON1C=N1 | 38 ± 1 | 69 ± 1
CC1=C(Br)CN=NC1 -> C=C(C)C(=C)Br.N#N | -39 ± 1 | 12 ± 1
CC1=C(Br)CN=NC1 -> Cc1cnncc1Br.[H][H] | 4 ± 1 | 44 ± 1
CC1=C(Br)CN=NC1 -> C[C@H]1C=NN2C[C@]12Br | 11 ± 1 | 53 ± 1
CC1=C(Br)CN=NC1 -> C[C@]12CN1N=C[C@@H]2Br | 8 ± 1 | 56 ± 1
CC1=C(Br)CN=NC1 -> CC1=C(Br)CN=[NH+][CH-]1 | 8 ± 1 | 56 ± 1
CC1=C(Br)CN=NC1 -> C=C1CNN2CC12Br | 22 ± 1 | 75 ± 1
CSC/N=C(\Cl)CN -> CSCN=C=CN.Cl | 34 ± 1 | 46 ± 1
N=C1C=C(Cl)[C]N1 -> N=C=CC(Cl)=C=N | 7 ± 1 | 38 ± 1
N=C1C=C(Cl)[C]N1 -> N=C1C=C(Cl)C=N1 | -33 ± 1 | 50 ± 1
N=C1C=C(Cl)[C]N1 -> NC1=CC(Cl)=C=N1 | 24 ± 2 | 57 ± 1
N=C1C=C(Cl)[C]N1 -> N#CCC(Cl)=C=N | -17 ± 1 | 100 ± 2
CC(Br)C1=CN(C(=O)Br)CC1 -> CC(Br)C1=CCN=C1.O=CBr | 31 ± 1 | 73 ± 1
CC(Br)C1=CN(C(=O)Br)CC1 -> C[C@H](Br)C1=CCN2[C@H]1[C@@]2(O)Br | 40 ± 1 | 77 ± 1
CC(Br)C1=CN(C(=O)Br)CC1 -> C/C=C(\C=N\C(=O)Br)C(C)Br | 18 ± 1 | 80 ± 1
CC(Br)C1=CN(C(=O)Br)CC1 -> C=C[C@H](/C=N/C(=O)Br)[C@@H](C)Br | 24 ± 1 | 83 ± 1